Calculated relative energies of isomers, kJ/mol (gas phase, no zero-point energy; best shapes found; from a machine-learned potential)

isomer,energy
Cc1occc1C(C)F,0
C#C[C@H](C(C)=O)[C@H](C)F,130 ± 3
C#C/C(=C(/C)O)C(C)F,140 ± 3
C[C@H]1OC=C=C1[C@H](C)F,278 ± 3

---

isomer,energy
C=C(C)/N=C(\NN)C(=O)SN,0
C=C(C)/N=C(/NN)C(=O)SN,6 ± 3
CC1=NC(NN)(C(=O)SN)C1,38 ± 3

---

isomer,energy
CC1CN=C(Cl)CC1=O,0
CC1=CN=C(Cl)CC1O,42 ± 3
C=C1CN=C(Cl)CC1O,60 ± 3
C=CC1(C)CN=C(Cl)O1,71 ± 3
C[C@]12CN=C(Cl)C[C@H]1O2,84 ± 3

---

isomer,energy
N#C/C(=N/[O-])[NH+]=N,0
N#CC1(N=O)NN1,45 ± 2
N#CC1(N[O-])N=[NH+]1,150 ± 9

---

isomer,energy
CC[C@H]1C=NC[C@@]1(C)CC,0
CC/C(C)=C(/C=N/C)CC,52 ± 3
C=NC/C(CC)=C(\C)CC,87 ± 3
CC[C@H](C)[C@]1(CC)C=NC1,102 ± 3
C=C(CC)C1(CC)CN1C,139 ± 3
C=[NH+][CH-]/C(CC)=C(\C)CC,186 ± 3

---

isomer,energy
CCC(C)OC(=O)OC,0
CCC(OC)C(=O)OC,79 ± 2
C/C=C/C(O)(OC)OC,154 ± 2
C/C=C\C(O)(OC)OC,160 ± 2
CCC(C=O)(OC)OC,163 ± 2
CCC1OC1(OC)OC,210 ± 2